Calculated reactions (gas phase, no zero-point energy; relative to the pair in contact; closed-shell steps only; machine-learned potential, ±0.6 kcal/mol)

reactant: N#C/C=C/C1CCC1.[Cl-]
product: C#CC1CCC1.C#N.[Cl-]
barrier: 89.4 kcal/mol


reactant: CC(=O)N/C=C\C#N.[Cl-]
product: C/C(O)=N/C=C\C#N.[Cl-]
barrier: 25.9 kcal/mol

reactant: CC(=O)N/C=C\C#N.[Cl-]
product: C/C([O-])=N/C=C\C#N.Cl
barrier: 35.3 kcal/mol

reactant: CC(=O)N/C=C\C#N.[Cl-]
product: CC(=O)N/C=C\Cl.[C-]#N
barrier: 73.5 kcal/mol

reactant: CC(=O)N/C=C\C#N.[Cl-]
product: CC(=O)N/C=C/Cl.[C-]#N
barrier: 76.2 kcal/mol


reactant: C[Si](C)(C)/C=C/C#N.[Cl-]
product: C[Si](C)(C)/C=C\Cl.[C-]#N
barrier: 71.1 kcal/mol


reactant: N#C/C=C/CC#N.[Cl-]
product: N#C/C=C/CCl.[C-]#N
barrier: 50.0 kcal/mol

reactant: N#C/C=C/CC#N.[Cl-]
product: C=CC(Cl)C#N.[C-]#N
barrier: 62.4 kcal/mol

reactant: N#C/C=C/CC#N.[Cl-]
product: C=C[CH-]C#N.N#CCl
barrier: 68.5 kcal/mol

reactant: N#C/C=C/CC#N.[Cl-]
product: N#CC1C=CC=N1.[Cl-]
barrier: 79.8 kcal/mol